Easiest reactions found, calculated (electronic energies, gas phase; products apart; closed-shell steps only; from a machine-learned potential, ±0.6 kcal/mol)

From CCCC(O)CP
- C=CCCC.OP: activation energy 62.3 kcal/mol   ΔE = 11.8 kcal/mol
- CCC/C=C/P.O: activation energy 66.3 kcal/mol   ΔE = 12.8 kcal/mol
- CCC/C=C\P.O: activation energy 69.0 kcal/mol   ΔE = 13.3 kcal/mol
- CC/C=C/CP.O: activation energy 70.1 kcal/mol   ΔE = 11.7 kcal/mol
- CCCC=O.CP: activation energy 83.6 kcal/mol   ΔE = 12.0 kcal/mol
- CCC.O=CCP: activation energy 90.0 kcal/mol   ΔE = 11.7 kcal/mol
- CCCC(C)OP: activation energy 98.8 kcal/mol   ΔE = -7.0 kcal/mol
- CCC(CO)CP: activation energy 103.6 kcal/mol   ΔE = 2.7 kcal/mol

* * *

From C/C(O)=C(\NO)C(=O)C#N
- CC(=O)/C(NO)=C(\O)C#N: activation energy 3.4 kcal/mol   ΔE = -1.2 kcal/mol
- CC(O)(O)C(=N)C(=O)C#N: activation energy 39.6 kcal/mol   ΔE = -28.7 kcal/mol
- C=C(O)C(=N)C(=O)C#N.O: activation energy 50.5 kcal/mol   ΔE = -12.3 kcal/mol
- CC1=C(NO)C(=O)C(=N)O1: activation energy 51.3 kcal/mol   ΔE = 1.2 kcal/mol
- C/C(O)=C1/C(=O)C(=N)N1O: activation energy 86.9 kcal/mol   ΔE = 20.1 kcal/mol

* * *

From C=CNC(=C=CO)CC
- CCC#CC(O)CC=N: activation energy 39.5 kcal/mol   ΔE = -1.4 kcal/mol
- C#C/C(CC)=N/C=C.O: activation energy 47.6 kcal/mol   ΔE = 13.7 kcal/mol
- CC[C@@]1(C#CO)N[C@@H]1C: activation energy 58.4 kcal/mol   ΔE = 16.9 kcal/mol
- C=C=N.CCC#CCO: activation energy 67.1 kcal/mol   ΔE = 28.5 kcal/mol
- CCC1=NCC/C1=C\O: activation energy 73.6 kcal/mol   ΔE = -39.1 kcal/mol